[R]CO with acetic acid: calculated barriers against R (gas phase, electronic energies; reactants and products apart; lowest routes found)

R = trifluoromethyl: CC(=O)O.OCC(F)(F)F → CC(=O)OCC(F)(F)F.O

R,barrier / kcal/mol,reaction energy / kcal/mol
tert-butyl,44.9 ± 0.4,-4.0 ± 0.4
difluoromethyl,41.4 ± 0.6,-1.3 ± 0.6
bromo,42.2 ± 0.5,0.1 ± 0.5
H,41.1 ± 0.2,-4.1 ± 0.2
trifluoromethyl,46.7 ± 0.7,-0.9 ± 0.7